Retro-[4+2] cycloaddition, calculated reaction energy and barrier (electronic energies, gas phase; products apart; closed-shell steps only)

(reaction energy, barrier; kcal/mol)
CCC1=NNC=CC1C>>C/C=C\C=N.CCC#N  6 ± 1  46 ± 1
NC1SCOC(F)=C1N=C=O>>C=S.N/C=C(/N=C=O)C(=O)F  2 ± 1  21 ± 1
CC1=NCSN(C)N1>>C=NC(C)=N.CN=S  32 ± 2  46 ± 1
CC=C=C1OCOC=C1F>>C=O.CC=C=C=C(F)C=O  25 ± 1  53 ± 1
CCN1SC(N)CC=C1S>>C=C/C(S)=N/CC.NC=S  11 ± 1  44 ± 1
CC1=C(C)OCCC1>>C=C.C=C(C)C(C)=O  25 ± 1  54 ± 1